Calculated reaction energies (gas phase, no zero-point energy; products apart; closed-shell steps only; ±0.6 kcal/mol)

From CCC(F)C(=S)OC
- CCC(F)C(=O)SC: energy change -14.9 kcal/mol  ([1,3] shift of a group)
- C/C=C/C(=S)OC.F: energy change 8.1 kcal/mol  (loss of hydrogen fluoride)
- CC/C(F)=C(\S)OC: energy change 17.1 kcal/mol  ([1,3] hydrogen shift)
- C=C.CO/C(S)=C\F: energy change 47.7 kcal/mol  (loss of ethylene)
- C=O.CCC(F)C=S: energy change 27.2 kcal/mol  (loss of formaldehyde)
From CC1=C(C)C2(CC2)C(C)N1
- CCC1=C(C)C(C)=NC1C: energy change -21.1 kcal/mol
- C=CC1(/C(C)=C(/C)N)CC1: energy change 15.0 kcal/mol
- C=CC1(C(C)C(C)=N)CC1: energy change 12.8 kcal/mol
- C.CC1=C(C)C2(C=N1)CC2: energy change 10.1 kcal/mol  (loss of methane)
From CC#CC(C)(N)O
- CC#CC(C)=O.N: energy change 6.2 kcal/mol  (loss of ammonia)
- CC#CC(C)=N.O: energy change 8.2 kcal/mol  (loss of water)
- C#CC.CC(N)=O: energy change -2.3 kcal/mol
- C=C(N)C#CC.O: energy change 12.3 kcal/mol  (loss of water)
- C#CC.CC(=N)O: energy change 8.3 kcal/mol
- C/C=C1/OC1(C)N: energy change 2.2 kcal/mol
- C.CC#CC(N)=O: energy change -4.4 kcal/mol  (loss of methane)